Calculated reactions, lowest barriers found (gas phase, electronic energies; closed-shell steps only; machine-learned potential, ±0.8 kcal/mol)

product, barrier, reaction energy (kcal/mol)

Reactions of c1cc(C2=NNCC2)ccn1
c1cc([C-]2CCN=[NH+]2)ccn1	65.3	22.1  ([1,2] hydrogen shift)